Loss of carbon dioxide, calculated (gas phase, electronic energies; closed-shell steps only; ±0.6 kcal/mol)

barrier in kcal/mol
CC(Br)C(=C=S)C(=O)O → CC(Br)C=C=S.O=C=O: 58.3
C/C=C\C(CC)C(=O)O → C/C=C\CCC.O=C=O: 76.1
C/C=C\C(CC)C(=O)O → CC/C=C\CC.O=C=O: 48.6
CNCC(C)OC=O → CCCNC.O=C=O: 78.2
CC(Br)C(=C=S)C(=O)O → CC(Br)C#CS.O=C=O: 51.8